Calculated relative energies of isomers, kJ/mol (gas phase, electronic energies; best shapes found)

| isomer | energy |
|---|---|
| CCC1=CC=CCC1 | 0 |
| CCC1=CCCC=C1 | 3 ± 1 |
| C1=CC2(CCC1)CC2 | 37 ± 1 |
| CCC1=CC[C@@H]2C[C@H]12 | 49 ± 1 |
| CCC1=C[C@@H]2C[C@@H]2C1 | 49 ± 1 |
| CC[C@@]12C=CC[C@@H]1C2 | 52 ± 1 |
| CC[C@@H]1[C@H]2C=CC[C@H]21 | 55 ± 1 |
| C=C/C=C(\C=C)CC | 78 ± 1 |

| isomer | energy |
|---|---|
| CNC1=CCSN=C1Br | 0 |
| C/N=C1/CCSN=C1Br | 9 ± 3 |
| CNC1=C(Br)NSC=C1 | 35 ± 3 |
| CNC1=C[CH-][S+]=NC1Br | 64 ± 3 |
| C=C/C(NC)=C(/Br)N=S | 98 ± 9 |

| isomer | energy |
|---|---|
| O=NOC=C=C1C=CC=NC1=O | 0 |
| C#Cc1cccnc1O[N+](=O)[O-] | 49 ± 4 |
| C#CC1(ON=O)C=CC=NC1=O | 52 ± 4 |

| isomer | energy |
|---|---|
| CCC(C)(CS)[SiH2]OC | 0 |
| CC[C@@](C)(OC)[Si@H](C)S | 9 ± 3 |
| CCC(C)(C[SiH2]S)OC | 27 ± 3 |
| CCC(C)(OC)[SiH2]CS | 135 ± 3 |